Calculated start, saddle point and product (gas phase, no zero-point energy; ±1.4 kcal/mol)

CC(=O)O/C=C/[C@H]1C[C@H]1B(O)O → CC(=O)OC/C=C\C=C\B(O)O

Start (Å)
C -1.86 2.28 -0.62
C -2.25 1.01 0.10
C -1.05 1.82 0.56
C 0.34 1.34 0.37
C 0.70 0.08 0.55
B -2.09 -0.40 -0.54
O -2.45 -1.48 0.21
O -1.63 -0.64 -1.80
O 2.02 -0.29 0.37
C 2.31 -1.61 0.46
C 3.78 -1.84 0.26
O 1.49 -2.46 0.67
H -2.48 3.15 -0.51
H -1.39 2.18 -1.59
H -3.10 1.11 0.77
H -1.21 2.40 1.46
H 1.10 2.07 0.09
H 0.04 -0.72 0.85
H -2.29 -2.31 -0.25
H -1.42 0.17 -2.27
H 4.07 -1.48 -0.72
H 3.99 -2.89 0.35
H 4.34 -1.27 1.00

Saddle point (Å), 62 kcal/mol above the start
C -1.45 0.92 -0.07
C -1.82 -0.19 0.80
C -0.70 2.02 0.62
C 0.55 2.25 0.22
C 1.04 1.52 -0.96
B -2.44 -1.50 0.26
O -2.86 -2.45 1.15
O -2.58 -1.77 -1.08
O 2.18 0.74 -0.85
C 2.07 -0.44 -0.18
C 3.41 -1.09 -0.00
O 1.01 -0.90 0.18
H -2.26 1.26 -0.71
H -0.63 0.56 -0.81
H -1.42 -0.18 1.80
H -1.15 2.55 1.45
H 1.20 2.96 0.72
H 0.99 1.98 -1.94
H -3.18 -3.23 0.69
H -2.18 -1.10 -1.63
H 3.89 -1.18 -0.97
H 3.27 -2.06 0.45
H 4.04 -0.46 0.62

Product (Å), -12 kcal/mol from the start
C -1.19 0.45 0.63
C -2.14 -0.08 1.42
C -0.38 1.60 0.98
C 0.59 2.14 0.21
C 0.95 1.69 -1.17
B -2.93 -1.36 1.03
O -4.10 -1.63 1.66
O -2.49 -2.24 0.08
O 2.19 0.96 -1.16
C 2.10 -0.38 -1.07
C 3.46 -1.01 -1.01
O 1.05 -0.98 -1.06
H -0.97 -0.03 -0.32
H 0.18 1.08 -1.63
H -2.35 0.42 2.37
H -0.55 2.02 1.96
H 1.16 2.96 0.61
H 1.14 2.55 -1.81
H -4.49 -2.45 1.35
H -1.62 -2.04 -0.26
H 3.96 -0.86 -1.97
H 3.35 -2.07 -0.81
H 4.05 -0.53 -0.24

Bond lengths, start to saddle to product (Å; atoms in order): C1–H14 1.08, 1.15, 2.71; C2–C3 1.52, 2.48, 2.47; C5–H14 3.66, 1.93, 1.09


CC(=O)O/C=C/[C@H]1C[C@H]1C=O → CC(=O)OC=C=CC/C=C\O

Start (Å)
C -1.87 2.11 -0.96
C -2.08 2.01 0.52
C -0.73 1.64 -0.12
C -0.28 0.24 -0.18
C 1.00 -0.08 -0.02
C -2.94 0.94 1.05
O -3.24 -0.06 0.43
O 1.38 -1.41 -0.11
C 2.70 -1.68 0.02
C 2.94 -3.15 -0.08
O 3.54 -0.84 0.21
H -1.81 3.10 -1.39
H -2.37 1.36 -1.55
H -2.08 2.93 1.10
H 0.05 2.36 0.09
H -1.02 -0.53 -0.38
H 1.80 0.61 0.17
H -3.32 1.09 2.08
H 2.48 -3.54 -0.98
H 2.47 -3.65 0.77
H 4.01 -3.34 -0.08

Saddle point (Å), 60 kcal/mol above the start
C -1.74 2.37 -0.41
C -2.47 1.82 0.76
C -0.50 1.76 -0.94
C -0.07 0.51 -0.57
C 1.20 0.05 -0.48
C -2.66 0.49 1.02
O -2.26 -0.50 0.29
O 1.38 -1.29 -0.28
C 2.65 -1.70 0.05
C 2.64 -3.16 0.35
O 3.59 -0.96 0.10
H -1.56 3.44 -0.29
H -2.43 2.32 -1.27
H -2.92 2.53 1.44
H -0.05 2.29 -1.77
H -0.99 -0.16 -0.20
H 2.10 0.65 -0.43
H -3.18 0.23 1.95
H 2.24 -3.71 -0.50
H 1.99 -3.35 1.20
H 3.65 -3.49 0.58

Product (Å), 19 kcal/mol from the start
C -1.82 2.17 -0.69
C -2.00 1.75 0.74
C -0.51 1.76 -1.34
C 0.44 1.08 -0.77
C 1.39 0.40 -0.18
C -2.07 0.49 1.15
O -1.96 -0.62 0.37
O 1.38 -0.98 -0.25
C 2.40 -1.63 0.39
C 2.22 -3.11 0.28
O 3.28 -1.06 0.97
H -1.91 3.25 -0.78
H -2.63 1.75 -1.30
H -2.10 2.52 1.49
H -0.38 2.07 -2.38
H -1.58 -0.37 -0.47
H 2.21 0.84 0.37
H -2.26 0.23 2.19
H 1.91 -3.38 -0.72
H 1.44 -3.42 0.98
H 3.15 -3.60 0.54

Changing bonds at start, saddle and product (Å; atoms numbered as listed): C2–C3 1.54, 2.60, 2.56; C4–H16 1.08, 1.20, 2.51; O7–H16 2.41, 1.41, 0.96


CC(=O)C/C=C/[C@@H]1C[C@H]1Br → C=C(Br)/C=C\CCC(C)=O

Start (Å)
C -1.18 -2.17 -0.92
C 0.06 -2.20 -1.74
C -0.84 -1.01 -1.84
C -0.41 0.29 -1.28
C 0.38 0.46 -0.22
Br 0.17 -3.42 -3.21
C 0.76 1.81 0.32
C 0.11 2.05 1.68
C 0.71 1.32 2.85
O -0.83 2.80 1.80
H -1.07 -2.00 0.14
H -1.99 -2.82 -1.22
H 1.02 -2.08 -1.26
H -1.42 -0.96 -2.74
H -0.78 1.17 -1.79
H 0.76 -0.40 0.31
H 1.84 1.88 0.43
H 0.41 2.59 -0.35
H 1.71 1.71 3.04
H 0.82 0.26 2.63
H 0.09 1.45 3.73

Saddle point (Å), 58 kcal/mol above the start
C -0.88 -3.16 -0.73
C -0.52 -1.98 -1.41
C -1.52 -0.86 -1.36
C -1.07 0.22 -0.70
C 0.24 0.13 -0.08
Br 0.11 -2.29 -3.23
C 1.14 1.33 -0.08
C 0.63 2.31 0.97
C 1.00 2.02 2.40
O -0.09 3.24 0.66
H -1.31 -3.07 0.26
H -0.66 -4.15 -1.11
H 0.39 -1.37 -0.91
H -2.48 -0.96 -1.82
H -1.62 1.15 -0.67
H 0.36 -0.54 0.77
H 2.16 1.04 0.16
H 1.12 1.84 -1.04
H 2.08 2.15 2.53
H 0.77 0.99 2.65
H 0.47 2.70 3.07

Product (Å), -8 kcal/mol from the start
C -0.47 -3.07 -1.13
C -0.84 -2.11 -1.97
C -1.41 -0.81 -1.63
C -0.95 0.02 -0.69
C 0.28 -0.18 0.15
Br -0.66 -2.39 -3.85
C 1.13 1.11 0.21
C 0.44 2.16 1.05
C 0.75 2.16 2.53
O -0.35 2.94 0.56
H -0.62 -2.93 -0.07
H -0.05 -4.01 -1.47
H 0.88 -0.99 -0.25
H -2.26 -0.50 -2.23
H -1.47 0.96 -0.54
H -0.00 -0.47 1.16
H 2.10 0.87 0.65
H 1.28 1.50 -0.79
H 1.77 2.53 2.66
H 0.72 1.15 2.93
H 0.06 2.81 3.06

Changing bonds at start, saddle and product (Å; atoms numbered as listed): C1–C3 1.52, 2.47, 2.50; C2–H13 1.08, 1.20, 2.68; C5–H13 2.82, 1.72, 1.09